Easiest reactions found, calculated (electronic energies, gas phase; products apart; from a machine-learned potential, ±0.8 kcal/mol)

CC[C@](C)(Cl)CSC[C@@H](N)Cl

| product | barrier (kcal/mol) | reaction energy (kcal/mol) |
|---|---|---|
| CCC(C)(Cl)CSCC=N.Cl | 29.5 | 18.6 |
| C=C(CC)CSCC(N)Cl.Cl | 51.5 | 22.0 |
| C/C=C(\C)CSCC(N)Cl.Cl | 51.6 | 18.0 |
| CCC(C)(Cl)CS/C=C/Cl.N | 68.6 | 20.0 |
| CCC(C)(Cl)CS/C=C/N.Cl | 71.7 | 17.4 |